Computed reactions, easiest found (gas phase, electronic energies; products apart; machine-learned potential, ±3 kJ/mol)

Reactant: C=C1C(Cl)=NC1(C)CO
Product: C=C=C(Cl)/N=C(/C)CO
Reaction energy: 69 kJ/mol
Barrier: 192 kJ/mol

Reactant: C=C1C(Cl)=NC1(C)CO
Product: C=C1[C@@]2(C)CO[C@]1(Cl)N2
Reaction energy: 46 kJ/mol
Barrier: 230 kJ/mol

Reactant: C=C1C(Cl)=NC1(C)CO
Product: C=C1C(C)=NC1Cl.C=O
Reaction energy: 94 kJ/mol
Barrier: 259 kJ/mol

Reactant: C=C1C(Cl)=NC1(C)CO
Product: C=O.CC1=NC(Cl)=C1C
Reaction energy: 211 kJ/mol
Barrier: 289 kJ/mol

Reactant: C=C1C(Cl)=NC1(C)CO
Product: CC12COCC1=C(Cl)N2
Reaction energy: 58 kJ/mol
Barrier: 318 kJ/mol